Computed reactions and their energies (gas phase, electronic energies; machine-learned potential, ±3 kJ/mol)

C=CC1COC(=O)SN1

| product | reaction energy (kJ/mol) | kind |
|---|---|---|
| C=CC1COC(=O)[NH+]1[S-] | 62 | [1,2] shift of a group |
| C=[C-]C1COC(=O)S[NH2+]1 | 312 | [1,3] hydrogen shift |
| C=CC(C=O)NSC=O | 52 |  |